Computed reactions and their energies (electronic energies, gas phase; reactants and products apart; closed-shell steps only; machine-learned potential, ±0.6 kcal/mol)

reactant: CCSS[CH:2]=[CH2:1].COC(=[CH2:3])[CH2:4]N
product: CCSS[CH:2]([CH3:1])[CH2:3]/C(OC)=[CH:4]/N
bonds: broken C4–H5; formed C1–H5, C2–C3
reaction energy: -27 kcal/mol

reactant: C=C(C[NH2:3])OC.CCSS[CH:2]=[CH2:1]
product: C=C(C[NH:3][CH2:1][CH2:2]SSCC)OC
bonds: broken N3–H4; formed C1–N3, C2–H4
reaction energy: -16 kcal/mol

---

reactant: C=[C:1]=C(NCNC)N(C)[SH:2]
product: C=[CH:1]/C(NCNC)=[N+](/C)[S-:2]
bonds: broken S2–H3; formed C1–H3
reaction energy: -23 kcal/mol

reactant: CNC[NH:3]C(N(C)S)=[C:2]=[CH2:1]
product: CNC[N:3]1C(N(C)S)=[C:2]1[CH3:1]
bonds: broken N3–H4; formed C1–H4, C2–N3
reaction energy: +32 kcal/mol

---

reactant: C[C@H:1]1OC[C@@H:2]2[C@H](Cl)[C@H:3]12
product: C[C:1]1=[CH:3]C(Cl)[CH2:2]CO1
bonds: broken C1–H4, C2–C3; formed C2–H4
reaction energy: -20 kcal/mol

reactant: C[C@H]1O[CH2:1][C@@H:2]2[C@H](Cl)[C@H:3]12
product: C[C@H]1O[CH:1]=[CH:2][C@H](Cl)[CH2:3]1
bonds: broken C1–H4, C2–C3; formed C3–H4
reaction energy: -18 kcal/mol

---

reactant: Cl[C:4]1=C([NH2:3])OC1.SC1C[N:2]=[CH:1]1
product: S[C@@H]1C[NH:2][C@H:1]1[C@:4]1(Cl)COC1=[NH:3]
bonds: broken N3–H5; formed C1–C4, N2–H5
reaction energy: -41 kcal/mol

---

reactant: CC([O+]=[C:1](C)[CH3:2])=[O:3]
product: CC1=[O+:3][CH2:2][CH:1](C)O1
bonds: broken C2–H4; formed C1–H4, C2–O3
reaction energy: -11 kcal/mol

---

reactant: CCC(N)CC[S:1][CH2:2][NH2:3]
product: CCC(N)CC[SH:1].[CH2:2]=[NH:3]
bonds: broken S1–C2, N3–H4; formed S1–H4
reaction energy: +21 kcal/mol

reactant: C[CH2:1][CH:2](CCSCN)[NH2:3]
product: C[CH3:1].NCSCC[CH:2]=[NH:3]
bonds: broken C1–C2, N3–H4; formed C1–H4
reaction energy: +20 kcal/mol

reactant: CC[CH:1]([NH2:2])[CH2:3]CSCN
product: CC[CH:1]=[NH:2].NCSC[CH3:3]
bonds: broken C1–C3, N2–H4; formed C3–H4
reaction energy: +18 kcal/mol

---

reactant: COC/[O+]=[C:3](/C)[C:1](C)=[NH:2]
product: COC/[O+]=[C:3](/C)[NH:2][C:1]C
bonds: broken C1–C3; formed N2–C3
reaction energy: +34 kcal/mol

---

reactant: O=C[C:1]#C[CH:2](O)[PH2:3]
product: O=C[C:1](=C=[CH:2]O)[PH2:3]
bonds: broken C2–P3; formed C1–P3
reaction energy: -9 kcal/mol

reactant: O=CC#C[CH:1]([OH:2])[PH2:3]
product: O=CC#C[CH:1]=[PH:3].[OH2:2]
bonds: broken C1–O2, P3–H4; formed O2–H4
reaction energy: +5 kcal/mol

reactant: PC([C:2]#CC=[O:1])[OH:3]
product: PC1[C:2](=C=C[OH:1])[O:3]1
bonds: broken O3–H4; formed O1–H4, C2–O3
reaction energy: +24 kcal/mol

reactant: O[CH:2](P)C#CC=[O:1]
product: O[C:2](P)=C=C=C[OH:1]
bonds: broken C2–H3; formed O1–H3
reaction energy: +7 kcal/mol

reactant: O=[CH:1]C#C[CH:2](P)[OH:3]
product: O=[C:1]=C=C=[CH:2]P.[OH2:3]
bonds: broken C1–H4, C2–O3; formed O3–H4
reaction energy: +7 kcal/mol

reactant: O=CC#[C:1][CH:2](P)[OH:3]
product: O=CC#[CH:1].P[CH:2]=[O:3]
bonds: broken C1–C2, O3–H4; formed C1–H4
reaction energy: +17 kcal/mol